Lowest calculated barriers found (electronic energies, gas phase; from a machine-learned potential, ±3 kJ/mol)

Reactant: CC#Cc1cnc(O)sc1=O
Product: CC#Cc1c[nH]c(=O)sc1=O
Barrier: 139 kJ/mol
Reaction energy: -42 kJ/mol

Reactant: CC#Cc1cnc(O)sc1=O
Product: CC#C/C(=C/N=C=O)C(=O)S
Barrier: 248 kJ/mol
Reaction energy: 40 kJ/mol